Lowest calculated barriers found (electronic energies, gas phase; products apart)

**C=CC(C)(C)C(O)CC=N**
- C=CC(C)(C)C=O.C=CN: barrier 142 ± 3 kJ/mol; energy change 80 ± 3 kJ/mol
- C[C@H]1O[C@@H](CC=N)C1(C)C: barrier 304 ± 3 kJ/mol; energy change 26 ± 3 kJ/mol
- C=C.C=C(C)C(O)CC=N: barrier 344 ± 9 kJ/mol; energy change 124 ± 3 kJ/mol
- C=CC(C)(C)C=O.CC=N: barrier 381 ± 3 kJ/mol; energy change 67 ± 3 kJ/mol
- C=CC(C)C.N=CCC=O: barrier 394 ± 3 kJ/mol; energy change 80 ± 3 kJ/mol

**N/C(O)=C1\NO1**
- N=C([O-])C(=[NH2+])O: barrier 35 ± 9 kJ/mol; energy change -269 ± 2 kJ/mol

**CCC(C)C(O)(O)CO**
- CCC(C)C(=O)CO.O: barrier 183 ± 2 kJ/mol; energy change 33 ± 2 kJ/mol
- CCC(C)/C(O)=C/O.O: barrier 273 ± 2 kJ/mol; energy change 75 ± 2 kJ/mol
- CCC(C)C(=O)O.CO: barrier 378 ± 2 kJ/mol; energy change 12 ± 2 kJ/mol